Halogen transfer: 4 computed examples (electronic energies, gas phase; relative to the pair in contact; ±0.6 kcal/mol)

barrier in kcal/mol
- C=[NH2+].CC(=C=O)C(F)F → C/C(C#[O+])=C\F.NCF: 18.5
- O=C=CCCl.O=[N+]=O → C=CC#[O+].O=NOCl: 14.6
- O=C=CCCl.O=[N+]=O → C=CC#[O+].O=[N+]([O-])Cl: 3.1
- C=[O+]C.O=C=CCF → C=CC#[O+].COCF: 4.4